[1,5] shift of a group, calculated (gas phase, electronic energies; closed-shell steps only)

(barrier, reaction energy; kcal/mol)
- C[C@H]1N=CC=C[C@@]1(C)CN → C[C@@H]1C=CN=C[C@]1(C)CN: 61.2 ± 0.7, 1.4 ± 0.7
- CSC1=C(N=O)C1 → CO/N=C1/CC1=S: 61.8 ± 0.6, -7.7 ± 0.5
- CC1=C(C=S)[C@]2(Cl)C[C@H]12 → CC1=CCC2(Cl)SC=C12: 18.4 ± 0.8, -25.2 ± 0.6
- COC/C(=N/C=C(/C)S)OC → COCC(=O)/N=C/C(C)(C)S: 60.0 ± 0.8, -17.5 ± 0.8
- CC1=CC(C)C(C)=C1C → CC1=C(C)C(C)(C)C=C1: 47.3 ± 0.4, 1.7 ± 0.4
- CC(=O)OC1=[NH+]C=CC1C(C)(C)C → CC(=O)OC1(C(C)(C)C)C=CC=[NH+]1: 32.6 ± 0.9, 6.6 ± 0.9
- CC1=NC(C)(C)CC=N1 → CC1=NC(C)=NC(C)C1: 56.1 ± 0.7, -3.9 ± 0.6
- O=[N+]([O-])OCc1cccs1 → O=NOCC1=CC=CS1=O: 71.8 ± 0.7, 13.7 ± 0.7
- C=C(C)/C=C(/O)OC=N → C/C(=C/C(=O)O)CC=N: 37.0 ± 0.7, -27.3 ± 0.6
- C=C/C(C(=O)C(=O)Cl)=C1/CO1 → C=CC1=C(C(=O)Cl)OCC1=O: 17.3 ± 0.8, -38.1 ± 0.8